Calculated relative energies of isomers, kcal/mol (electronic energies, gas phase; best shapes found; from a machine-learned potential, ±0.8 kcal/mol)

| isomer | energy |
|---|---|
| CC(C)[C@H]1C(=O)NC(=O)[C@@H]1CF | 0.0 |
| CC(C)[C@H]1C(O)=NC(=O)[C@@H]1CF | 16.4 |
| CC(C)[C@H]1C(=O)N=C(O)[C@@H]1CF | 17.9 |
| CC(C)C(CCF)C(=O)N=C=O | 20.8 |
| CC(C)CC(CF)C(=O)N=C=O | 21.7 |
| CC(C)C(C(N)=O)C(=C=O)CF | 34.6 |
| CC(C)C(=C=O)C(CF)C(N)=O | 35.3 |
| CC(C)/C=C(/O)NC(=O)/C=C/F | 40.3 |